Calculated start, saddle point and product (electronic energies, gas phase; machine-learned potential, ±3 kJ/mol)

C1=CC(C2CO2)C=CN1 → OCC=C1C=CNC=C1

18
reactant, positions in Å
C 1.4 -1.3 -0.9
C 0.2 -1.3 -0.3
C -0.3 -0.2 0.6
C 0.9 0.8 0.9
C 2.0 0.7 0.2
N 2.3 -0.2 -0.8
C -1.4 0.6 -0.1
C -2.8 0.2 0.1
O -2.2 1.4 0.7
H 1.8 -2.1 -1.5
H -0.4 -2.2 -0.4
H -0.7 -0.5 1.5
H 0.7 1.6 1.6
H 2.8 1.4 0.4
H 3.3 -0.4 -1.0
H -1.1 1.0 -1.1
H -3.0 -0.6 0.8
H -3.5 0.4 -0.6

18
transition state, 244 kJ/mol above the reactant
C 1.4 -1.5 -0.5
C 0.1 -1.1 -0.4
C -0.2 0.3 0.0
C 1.0 1.1 0.1
C 2.2 0.6 -0.0
N 2.5 -0.7 -0.3
C -1.5 0.8 -0.0
C -2.7 -0.0 0.3
O -2.5 0.2 1.6
H 1.6 -2.5 -0.8
H -0.7 -1.8 -0.6
H -0.8 0.2 1.1
H 0.9 2.2 0.3
H 3.1 1.3 0.0
H 3.4 -1.0 -0.5
H -1.6 1.9 0.1
H -2.6 -1.1 -0.1
H -3.6 0.4 -0.1

18
product, -94 kJ/mol relative to the reactant
C 1.5 -1.5 -0.6
C 0.2 -1.1 -0.3
C -0.1 0.3 -0.1
C 1.1 1.2 -0.2
C 2.3 0.7 -0.5
N 2.5 -0.6 -0.7
C -1.3 0.8 0.2
C -2.5 0.0 0.4
O -2.9 -0.1 1.8
H 1.7 -2.5 -0.7
H -0.6 -1.8 -0.2
H -2.0 -0.3 2.3
H 0.9 2.3 -0.1
H 3.2 1.4 -0.7
H 3.4 -1.0 -0.9
H -1.4 1.9 0.4
H -2.5 -1.0 -0.0
H -3.4 0.5 0.0

Bond lengths, start to saddle to product (Å; atoms in order): C3-H12 1.10, 1.27, 3.12; C7-O9 1.43, 2.02, 2.43; O9-H12 2.59, 1.78, 0.96


CCSC1=C(C)C1=O → C=C.CC1=C(O)C1=S (loss of ethylene)

16
reactant, positions in Å
C -0.6 -0.9 2.3
C -1.0 -1.8 1.0
S 0.2 -1.6 -0.3
C 0.1 0.1 -0.6
C 0.5 1.1 -1.3
C 1.4 1.6 -2.5
C -0.3 1.4 -0.3
O -1.0 2.1 0.4
H 0.4 -1.2 2.6
H -1.3 -1.2 3.1
H -0.7 0.1 2.0
H -2.0 -1.5 0.7
H -1.0 -2.8 1.3
H 0.8 1.9 -3.3
H 2.0 0.7 -2.8
H 2.0 2.4 -2.2

16
transition state, 227 kJ/mol above the reactant
C -1.0 -0.7 2.2
C -0.9 -1.9 1.5
S -0.0 -1.9 -0.7
C 0.2 -0.3 -0.8
C 0.7 0.9 -1.4
C 1.3 1.6 -2.6
C 0.2 1.0 -0.1
O -0.2 1.5 1.0
H -0.3 -0.6 3.0
H -2.0 -0.3 2.4
H -0.6 0.5 1.6
H -1.8 -2.3 1.1
H -0.2 -2.6 1.7
H 0.6 1.7 -3.3
H 2.1 1.0 -2.9
H 1.7 2.6 -2.3

16
product, +109 kJ/mol relative to the reactant
C -1.3 -0.5 3.0
C -1.1 -1.4 2.0
S 0.0 -2.2 -1.4
C 0.3 -0.6 -1.2
C 0.8 0.6 -1.7
C 1.4 1.4 -2.8
C 0.3 0.6 -0.4
O -0.1 1.2 0.7
H -0.5 -0.3 3.7
H -2.3 -0.1 3.1
H -0.4 0.6 1.3
H -1.8 -1.7 1.3
H -0.1 -1.9 1.9
H 0.7 1.4 -3.6
H 2.2 0.8 -3.2
H 1.7 2.4 -2.5

Changing bonds at start, saddle and product (Å; atoms numbered as listed): C1-H11 1.09, 1.42, 2.25; C2-S3 1.82, 2.41, 3.67; O8-H11 2.59, 1.21, 0.97